[1,5] shift of a group: 12 computed examples (electronic energies, gas phase; closed-shell steps only; machine-learned potential)

(barrier, reaction energy; kJ/mol)
[BH3-][O+]1CC1NC(C)=O → [BH3-]OC1COC(C)=[NH+]1: 114 ± 2, -31 ± 2
CC1SCN1N=S → CC([S-])[N+]1=NSC1: 140 ± 2, 131 ± 2
CC1SCN1N=S → CC1SN=[N+]1C[S-]: 150 ± 3, 119 ± 2
CC(=O)C(=O)/C=C/C(O)[SiH3] → CC(=O)/C(=C/C=C/O)O[SiH3]: 159 ± 3, -119 ± 3
CC(=O)CC(=O)/C=C/C(O)[SiH3] → CC(=O)C/C(=C/C=C/O)O[SiH3]: 160 ± 3, -84 ± 3
O=C1COC2=C1C2 → O=C1C/C1=C1/CO1: 163 ± 1, -2 ± 1
CC(=O)C(O)/C=C\C=O → CC(=O)O/C=C\C=C\O: 166 ± 2, -26 ± 2
CC1=C(F)C(N)N=C1 → CC1=CN=CC1(N)F: 188 ± 2, -1 ± 2
OC1(S)C=C2CC2=COC1=S → O=CC1=C([C@@H]2C(=S)[C@]2(O)S)C1: 193 ± 3, 96 ± 3
COC(=O)/C=C/C(O)[SiH3] → CO/C(=C/C=C/O)O[SiH3]: 198 ± 3, -14 ± 3
CC1=C/C(=N/CS)N=CC1C → C=NC1=N[C@@H](S)[C@@H](C)C(C)=C1: 238 ± 4, 22 ± 3
CC1=C(F)C(N)N=C1 → Cc1cn(N)cc1F: 292 ± 2, 51 ± 2